Computed reactions, easiest found (electronic energies, gas phase; products apart; ±0.8 kcal/mol)

reaction, barrier, reaction energy (kcal/mol)
C=C([C@H](C)F)[C@@H](CC=N)N=N>>C/C(=C/CC=N)C(C)F.N#N  14.4  -54.6